Computed reactions, easiest found (gas phase, no zero-point energy; products apart; closed-shell steps only; from a machine-learned potential)

reaction, barrier, reaction energy (eV)
C=C(OC)N1CONC1C -> C=C(OC)N(C=O)C(C)N | 2.54 ± 0.09 | -2.14 ± 0.03
C=C(OC)N1CONC1C -> C=C(OC)N(C)C(C)N=O | 2.84 ± 0.09 | 0.65 ± 0.03
C=C(OC)N1CONC1C -> C=C(OC)N(CO)C(C)=N | 2.89 ± 0.09 | -1.81 ± 0.03
C=C(OC)N1CONC1C -> C=CNOCNC(=C)OC | 3.45 ± 0.03 | 0.46 ± 0.03
SCOC1CSC1 -> C=S.OC1CSC1 | 1.83 ± 0.02 | 0.85 ± 0.02
SCOC1CSC1 -> C=COCS.C=S | 2.75 ± 0.09 | 1.30 ± 0.02
SCOC1CSC1 -> C=O.SC1CSC1 | 3.22 ± 0.02 | 0.56 ± 0.02
SCOC1CSC1 -> C1=CSC1.OCS | 3.38 ± 0.02 | 0.86 ± 0.02
COP(=O)(OC)OC(C)CC(C)=O -> COP1(O)(OC)OC(C)=CC(C)O1 | 1.90 ± 0.04 | 1.20 ± 0.04
COP(=O)(OC)OC(C)CC(C)=O -> C/C=C/C(C)=O.COP(=O)(O)OC | 2.52 ± 0.04 | 0.64 ± 0.04
COP(=O)(OC)OC(C)CC(C)=O -> C=C(O)CC(C)OP(=O)(OC)OC | 3.01 ± 0.04 | 0.49 ± 0.04
COP(=O)(OC)OC(C)CC(C)=O -> C=O.CO[PH](=O)OC(C)CC(C)=O | 4.39 ± 0.04 | 1.89 ± 0.04
CC(C)N[N+](=O)[O-] -> CC(C)/N=[N+](\[O-])O | 1.66 ± 0.02 | 0.34 ± 0.02
CC(C)N[N+](=O)[O-] -> CC(C)=N.O=NO | 2.30 ± 0.02 | -0.03 ± 0.02
CC(C)N[N+](=O)[O-] -> C=CC.N=[N+]([O-])O | 2.46 ± 0.02 | 1.41 ± 0.02
COC(=O)CC(C)C=[N+]=[N-] -> COC(=O)[C@@H]1NN=C[C@H]1C | 2.00 ± 0.03 | -0.63 ± 0.03
COC(=O)CC(C)C=[N+]=[N-] -> COC(=O)CC(C)C1N=N1 | 2.07 ± 0.09 | 0.31 ± 0.03
COC(=O)CC(C)C=[N+]=[N-] -> COC(=O)C/C(C)=C/N=N | 2.45 ± 0.03 | 0.08 ± 0.03
COC(=O)CC(C)C=[N+]=[N-] -> C/N=N\C=C\CC(=O)OC | 3.08 ± 0.09 | 0.68 ± 0.03
CC(CC=O)O[N+](=O)[O-] -> C/C=C\C=O.O=[N+]([O-])O | 1.95 ± 0.03 | 0.71 ± 0.03
CC(CC=O)O[N+](=O)[O-] -> CC(=O)CC=O.O=NO | 2.03 ± 0.03 | -0.92 ± 0.03
CC(CC=O)O[N+](=O)[O-] -> C=CCC=O.O=[N+]([O-])O | 2.16 ± 0.03 | 0.88 ± 0.03